Calculated barriers (gas phase, no zero-point energy; closed-shell steps only)

C[C@H:1]1CCS[C@@:2]12C[PH:3]2>>C[C:1]1=[C:2](C[PH2:3])SCC1
broken C1–H4, C2–P3; formed P3–H4
barrier 224 ± 9 kJ/mol

C[C@H]1CC[S:1][C@@:2]12[CH2:3][PH:4]2>>CC1CC[S:1][CH2:3][C:2]1=[PH:4]
broken S1–C2, C3–P4; formed S1–C3
barrier 232 ± 9 kJ/mol

C[C@H]1CC[S:1][C@@:2]12[CH2:3][PH:4]2>>CC1CC[S:1][PH:4][C:2]1=[CH2:3]
broken S1–C2, C3–P4; formed S1–P4
barrier 236 ± 9 kJ/mol

C[C@H]1CC[S:1][C@:2]12P[CH2:3]2>>CC(CC[SH:1])[C:2]1=[CH:3]P1
broken S1–C2, C3–H4; formed S1–H4
barrier 338 ± 9 kJ/mol

---

CC([C:2](O)=[CH2:1])[C:3]#C[CH2:4]F>>C[C@H]1[C@@:2](O)([CH3:1])[C:3]1=C=[CH:4]F
broken C4–H5; formed C1–H5, C2–C3
barrier 221 ± 3 kJ/mol

CC(C#CCF)C(=[CH2:1])[OH:2]>>CC(C#CCF)C([CH3:1])=[O:2]
broken O2–H3; formed C1–H3
barrier 247 ± 3 kJ/mol

C[CH:3](C#[C:4]CF)[C:2](O)=[CH2:1]>>C[CH:3]=C=[CH:4]CF.O[C:2]#[CH:1]
broken C1–H5, C2–C3; formed C4–H5
barrier 345 ± 3 kJ/mol

CC(C#CCF)[C:2](=[CH2:1])[OH:3]>>CC(C#CCF)[C:2]#[CH:1].[OH2:3]
broken C1–H4, C2–O3; formed O3–H4
barrier 353 ± 3 kJ/mol

---

CC(C)(N)[CH:1]1N=N[B:2]1N>>CC(C)(N)/[CH:1]=N/N=[B:2]/N
broken C1–B2
barrier 118 ± 3 kJ/mol

C[C:1](C)([NH2:2])[CH:3]1N=[N:4]B1N>>C[C:1](C)=[NH:2].NB1[CH:3]=N[NH:4]1
broken C1–C3, N2–H5; formed N4–H5
barrier 188 ± 3 kJ/mol

CC(C)(C1[N:2]=[N:3][B:4]1N)[NH2:1]>>CC1(C)C2[NH+:2]3[N:3]([NH:1]1)[B-:4]23N
broken N1–H5; formed N1–N3, N2–B4, N2–H5
barrier 229 ± 9 kJ/mol

C[C:2](N)([CH3:1])[CH:3]1N=[N:4]B1N>>C[C:2](N)=[CH2:1].NB1[CH:3]=N[NH:4]1
broken C1–H5, C2–C3; formed N4–H5
barrier 233 ± 3 kJ/mol

CC(C)(N)[CH:1]1N=N[B:2]1[NH2:3]>>CC(C)(N)[CH2:1]/N=N\[B:2]=[NH:3]
broken C1–B2, N3–H4; formed C1–H4
barrier 301 ± 3 kJ/mol

CC(C)(N)C1N=[N:1][B:2]1[NH2:3]>>CC(C)(N)C(N=[NH:1])[B:2]=[NH:3]
broken N1–B2, N3–H4; formed N1–H4
barrier 306 ± 3 kJ/mol

---

CC(=C=[C:2]=S)/C(S)=[CH:1]/C>>CC1=C=[C:2]([S-])[CH:1](C)C1=[SH+]
formed C1–C2
barrier 157 ± 3 kJ/mol

---

CC(CN)C(C(Br)=[CH2:1])=[NH:2]>>CC(CN)C1=C(Br)[CH2:1][NH:2]1
formed C1–N2
barrier 200 ± 3 kJ/mol

CC(C(=N)C(Br)=[CH2:1])[CH2:2]N>>CC(/C([NH-])=C(/Br)[CH3:1])[CH:2]=[NH2+]
broken C2–H3; formed C1–H3
barrier 220 ± 9 kJ/mol

CC(C[NH2:3])C(=N)[C:2](Br)=[CH2:1]>>C[C@H]1C[NH:3][C@@:2](Br)([CH3:1])C1=N
broken N3–H4; formed C1–H4, C2–N3
barrier 243 ± 3 kJ/mol

C=C(Br)[C:1](C(C)C[NH2:3])=[NH:2]>>C=C(Br)[C@@:1]1([NH2:2])[C@@H](C)C[NH:3]1
broken N3–H4; formed C1–N3, N2–H4
barrier 261 ± 3 kJ/mol

C=C(Br)C(=N)[CH:1](C)[CH2:2][NH2:3]>>C=C(Br)C(=N)[CH2:1]C.[CH2:2]=[NH:3]
broken C1–C2, N3–H4; formed C1–H4
barrier 450 ± 3 kJ/mol

---

CP[N:1](/C=[N:2]/O)[CH2:3][NH2:4]>>CP/[N:1]=C/[NH:2]O.[CH2:3]=[NH:4]
broken N1–C3, N4–H5; formed N2–H5
barrier 169 ± 2 kJ/mol

CPN(CN)/[CH:1]=[N:2]/[OH:3]>>CPN(CN)[C:1]#[N:2].[OH2:3]
broken C1–H4, N2–O3; formed O3–H4
barrier 255 ± 2 kJ/mol

CP[N:1](/C=N/O)[CH2:2][NH2:3]>>CP[NH:1]/C=N/O.[CH2:2]=[NH:3]
broken N1–C2, N3–H4; formed N1–H4
barrier 264 ± 3 kJ/mol

CPN(C[NH2:3])/[CH:1]=[N:2]/O>>CPN1C[NH:3][CH:1]1[NH:2]O
broken N3–H4; formed C1–N3, N2–H4
barrier 328 ± 2 kJ/mol

---

CC1CNC([NH:1]C)=[C:2]=N1>>CC1CN/C(=[N:1]\C)[CH:2]=N1
broken N1–H3; formed C2–H3
barrier 71 ± 3 kJ/mol

CNC1=C=[N:1][CH:2](C)[CH2:3][NH:4]1>>CNC(C#[N:1])=[NH:4].C[CH:2]=[CH2:3]
broken N1–C2, C3–N4
barrier 118 ± 3 kJ/mol

CN[C:1]1=C=N[CH:2](C)[CH2:3][NH:4]1>>CN[C:1]#C/N=[CH:2]/C.[CH2:3]=[NH:4]
broken C1–N4, C2–C3
barrier 189 ± 3 kJ/mol

CNC1=[C:1]=NC(C)C[NH:2]1>>CNC1=[N:2]CC(C)N=[CH:1]1
broken N2–H3; formed C1–H3
barrier 254 ± 3 kJ/mol

---

CC(CN[OH:1])[C:2](N)=[O:3]>>C[C@H]1CN[O:1][C@@:2]1(N)[OH:3]
broken O1–H4; formed O1–C2, O3–H4
barrier 177 ± 2 kJ/mol

CC(CNO)C([NH2:1])=[O:2]>>CC(CNO)C(=[NH:1])[OH:2]
broken N1–H3; formed O2–H3
barrier 190 ± 2 kJ/mol

CC(C(N)=O)[CH2:1][NH:2][OH:3]>>CC(C(N)=O)[CH:1]=[NH:2].[OH2:3]
broken C1–H4, N2–O3; formed O3–H4
barrier 266 ± 2 kJ/mol

C[CH:1](CNO)[C:2](=O)[NH2:3]>>C[CH2:1]CNO.O=[C:2]=[NH:3]
broken C1–C2, N3–H4; formed C1–H4
barrier 361 ± 2 kJ/mol